Computed reactions, easiest found (gas phase, no zero-point energy; products apart; closed-shell steps only; ±0.7 kcal/mol)

CCO[C@@H](N)[C@@H]1[C@@H](F)[C@H]1Cl

| product | barrier (kcal/mol) | reaction energy (kcal/mol) | kind |
|---|---|---|---|
| CCO.N=C[C@@H]1[C@@H](F)[C@H]1Cl | 56.7 | 15.7 | loss of ethanol |
| CCN.O=C[C@@H]1[C@@H](F)[C@H]1Cl | 71.9 | 11.2 |  |
| CCOC(N)C/C(Cl)=C/F | 75.4 | -9.6 |  |